Computed reactions and their energies (electronic energies, gas phase; relative to separate molecules; from a machine-learned potential, ±0.7 kcal/mol)

B.Oc1ccccn1

| product | reaction energy (kcal/mol) | kind |
|---|---|---|
| B[C@@H]1C=CC=N[C@H]1O | 7.3 | addition |
| BC1C=CCN=C1O | -6.4 | addition |
| B[C@@H]1C=C[C@@H](O)N=C1 | 5.6 | addition |
| [BH2-]1[OH+]C12C=CCC=N2 | 3.9 |  |

---

B.FCc1ccccn1

| product | reaction energy (kcal/mol) | kind |
|---|---|---|
| BC1C=NC(CF)=CC1 | 0.6 | addition |
| B[C@@H]1C=CC=N[C@H]1CF | -1.4 | addition |
| BC1C=CN=C(CF)C1 | -2.4 | addition |
| B[C@@H]1C=C[C@@H](CF)N=C1 | -2.4 | addition |

---

B.N#Cc1ccc(-c2ccccn2)cc1

| product | reaction energy (kcal/mol) | kind |
|---|---|---|
| BC1C=C(c2ccccn2)CC=C1C#N | -2.2 | addition |
| N#Cc1ccc(C2=C[C@@H]3[BH2-][C@@H]3C=[NH+]2)cc1 | -5.2 |  |

---

B.CC(=O)c1ccccn1

| product | reaction energy (kcal/mol) | kind |
|---|---|---|
| BC1C=NC(C(C)=O)=CC1 | 0.0 | addition |
| CC1=[O+][BH2-]C2C=CCN=C12 | -15.6 |  |
| B[C@@H]1C=C[C@@H](C(C)=O)N=C1 | 3.7 | addition |
| BC1(C(C)=O)C=CCC=N1 | -2.1 | addition |

---

B.C=C(C)c1ccccn1

| product | reaction energy (kcal/mol) | kind |
|---|---|---|
| B[C@@H]1C=CC=N[C@H]1C(=C)C | 3.6 | addition |
| BC1(C(=C)C)CC=CC=N1 | 7.5 | addition |
| BC1C=CC=NC1=C(C)C | -4.6 | addition |

---

B.c1ccc(-c2cccs2)nc1

| product | reaction energy (kcal/mol) | kind |
|---|---|---|
| BC1C=CCN=C1c1cccs1 | -4.2 | addition |
| B[C@@H]1C=C[C@@H](c2cccs2)N=C1 | 3.4 | addition |
| BC1C=CS/C1=C1/CC=CC=N1 | 13.1 | addition |
| [BH2-]1[C@@H]2C(c3cccs3)=[NH+]C=C[C@H]12 | -5.4 |  |